Computed reactions, easiest found (gas phase, no zero-point energy; closed-shell steps only; from a machine-learned potential)

reaction, barrier, reaction energy (kcal/mol)
CC1(C(=O)C(=O)S)CNN1 -> C/C(C[NH+]=N)=C(/[O-])C(=O)S | 36.4 ± 2.1 | 24.7 ± 0.7
CC1(C(=O)C(=O)S)CNN1 -> C/C(C[NH+]=N)=C(\[O-])C(=O)S | 37.3 ± 2.1 | 16.5 ± 0.8
CC1(C(=O)C(=O)S)CNN1 -> C=[NH+]N/C(C)=C(/[O-])C(=O)S | 55.3 ± 2.1 | 22.4 ± 0.7
COC/C=N\CC1CO1 -> COC/C=N\C=C\CO | 61.7 ± 0.6 | -12.2 ± 0.6
COC/C=N\CC1CO1 -> COC/C=N\CCC=O | 62.0 ± 2.1 | -22.5 ± 0.6
COC/C=N\CC1CO1 -> COC/C=N\CC(C)=O | 62.5 ± 2.1 | -27.8 ± 0.6